Calculated barriers (gas phase, no zero-point energy; closed-shell steps only; from a machine-learned potential)

Start: COc1cc(=O)cco1
- CC1C(=O)C=COC1=O: Ea = 66.9 ± 2.1 kcal/mol  ([1,3] shift of a group)
- C#C.COC(=O)C=C=O: Ea = 69.5 ± 0.4 kcal/mol  (retro-[4+2] cycloaddition)
- [CH2-]/[O+]=c1\cc(O)cco1: Ea = 105.3 ± 0.4 kcal/mol  (hydrogen shift)

---

Start: CSc1cc(=O)cco1
- CSC1=C=C(O)C=CO1: Ea = 64.6 ± 0.6 kcal/mol  ([1,3] hydrogen shift)
- C#CSC.O=C=CC=O: Ea = 71.2 ± 0.6 kcal/mol  (retro-[4+2] cycloaddition)
- C#C.CSC(=O)C=C=O: Ea = 72.8 ± 0.6 kcal/mol  (retro-[4+2] cycloaddition)
- [CH2-]/[S+]=c1\cc(O)cco1: Ea = 93.8 ± 0.6 kcal/mol  (hydrogen shift)

---

Start: N#Cc1cc(=O)cco1
- [C-]#[N+]c1cc(=O)cco1: Ea = 57.2 ± 0.6 kcal/mol  ([1,2] shift of a group)
- N#CC1=C=C(O)C=CO1: Ea = 62.7 ± 0.6 kcal/mol  ([1,3] hydrogen shift)
- C#C.N#CC(=O)C=C=O: Ea = 78.3 ± 0.6 kcal/mol  (retro-[4+2] cycloaddition)
- C#CC#N.O=C=CC=O: Ea = 79.4 ± 0.6 kcal/mol  (retro-[4+2] cycloaddition)

---

Start: CC(C)c1cc(=O)cco1
- C#C.CC(C)C(=O)C=C=O: Ea = 80.1 ± 0.4 kcal/mol  (retro-[4+2] cycloaddition)
- CC(C)=C1OC[C@H]2C(=O)[C@@H]12: Ea = 90.3 ± 0.4 kcal/mol
- C[C@H]1C[C@]12C=C(O)C=CO2: Ea = 106.3 ± 0.7 kcal/mol

---

Start: O=c1ccocc1
- OC1=C=COC=C1: Ea = 64.2 ± 0.3 kcal/mol  ([1,3] hydrogen shift)
- C#C.O=C=CC=O: Ea = 80.7 ± 0.3 kcal/mol  (retro-[4+2] cycloaddition)
- O=C=C1C=COC1: Ea = 88.1 ± 0.3 kcal/mol
- C=COC=C=C=O: Ea = 125.6 ± 2.0 kcal/mol

---

Start: O=c1ccoc(Cc2ccccc2)c1
- O=C1[C@H]2CO/C(=C\c3ccccc3)[C@@H]12: Ea = 93.7 ± 0.6 kcal/mol
- O=c1ccoc(/C=C2/C=CC=CC2)c1: Ea = 98.3 ± 0.6 kcal/mol  (hydrogen shift)

---

Start: C=CCc1cc(=O)cco1
- C#CCC=C.O=C=CC=O: Ea = 79.8 ± 0.4 kcal/mol  (retro-[4+2] cycloaddition)
- C#C.C=CCC(=O)C=C=O: Ea = 82.1 ± 0.4 kcal/mol  (retro-[4+2] cycloaddition)

---

Start: O=Cc1cc(=O)cco1
- O=CC1=C=C(O)C=CO1: Ea = 62.5 ± 0.4 kcal/mol  ([1,3] hydrogen shift)
- C#C.O=C=CC(=O)C=O: Ea = 82.1 ± 0.4 kcal/mol  (retro-[4+2] cycloaddition)